Calculated barriers (gas phase, electronic energies; relative to separate molecules; machine-learned potential)

C1=C2[CH2:1][CH:2]2[O:3][O:4]1 → C(C(=[CH2:1])[CH:2]=[O:3])=[O:4] (rearrangement): broken C1–C2, O3–O4; barrier 0 ± 1 kcal/mol


C(=C1CC1)=[C:2]([OH:1])[Cl:3] → C(=C1CC1)=[C:2]=[O:1].[ClH:3] (loss of hydrogen chloride): broken O1–H4, C2–Cl3; formed Cl3–H4; barrier 41 ± 1 kcal/mol

ClC(=C=[C:2]1C[CH2:3]1)[OH:1] → ClC(C#[C:2]C[CH3:3])=[O:1] (rearrangement): broken O1–H4, C2–C3; formed C3–H4; barrier 45 ± 1 kcal/mol

C1C[C:5]1=[C:4]=[C:2]([OH:1])[Cl:3] → C1C[CH:5]1[C:4](=[C:2]=[O:1])[Cl:3] (rearrangement): broken O1–H6, C2–Cl3; formed Cl3–C4, C5–H6; barrier 56 ± 1 kcal/mol

O[C:1]([Cl:2])=[C:3]=[C:4]1CC1 → O[C:1]1=[C:3]([Cl:2])[C:4]12CC2 (rearrangement): broken C1–Cl2; formed C1–C4, Cl2–C3; barrier 64 ± 2 kcal/mol

Cl[C:2](=C=[C:3]1CC1)[OH:1] → Cl[C:2]#C[C:3]1([OH:1])CC1 ([1,3] shift of a group): broken O1–C2; formed O1–C3; barrier 67 ± 1 kcal/mol


C[Si:1](Cl)(CBr)[CH3:2].[ClH:3] → C[Si:1](Cl)(CBr)[Cl:3].[CH4:2] (exchange): broken Si1–C2, Cl3–H4; formed Si1–Cl3, C2–H4; barrier 47 ± 1 kcal/mol

C[Si:2](C)(Cl)[CH2:1]Br.[ClH:3] → Br[CH3:1].C[Si:2](C)(Cl)[Cl:3] (exchange): broken C1–Si2, Cl3–H4; formed C1–H4, Si2–Cl3; barrier 50 ± 1 kcal/mol


C[C@H]1C[C@@H]1[CH2:1][F:2].O[SiH2:3]P → C[C@H]1C[C@@H]1[CH3:1].O[SiH:3](P)[F:2] (exchange): broken C1–F2, Si3–H4; formed C1–H4, F2–Si3; barrier 50 ± 1 kcal/mol

C[C@H:1]1[C@H](CF)[CH2:2]1.O[SiH2:3]P → C[C@@H:1]([C@H](CF)[CH3:2])[Si@@H:3](O)P (two become one): broken C1–C2, Si3–H4; formed C1–Si3, C2–H4; barrier 88 ± 1 kcal/mol

C[C@@H]1[CH2:1][C@H:2]1CF.O[SiH2:3]P → CC([CH3:1])[C@H:2](CF)[Si@H:3](O)P (two become one): broken C1–C2, Si3–H4; formed C1–H4, C2–Si3; barrier 90 ± 1 kcal/mol


C[CH:1](C)/C=[NH+]\[BH-:2](C)C → C[C:1](C)=CN[B:2](C)C.[H:3][H:4] (loss of hydrogen): broken C1–H3, B2–H4; formed H3–H4; barrier 38 ± 1 kcal/mol

C[CH:3](C)/[CH:1]=[NH+:2]\[BH-:4](C)C → C[B:4](C)[CH:1]=[NH:2].C[CH2:3]C (fragmentation): broken C1–C3, N2–B4, B4–H5; formed C1–B4, C3–H5; barrier 94 ± 1 kcal/mol

C[CH:3](C)/[CH:1]=[NH+:2]\[BH-:4](C)C → C[BH:4]C.C[CH2:3]C.[C-:1]#[NH+:2] (fragmentation): broken C1–C3, C1–H5, N2–B4; formed C3–H5; barrier 96 ± 1 kcal/mol


C[NH:3]C.C[Si:1](C)(C)[Cl:2] → C[Si:1](C)(C)[NH+:3](C)C.[Cl-:2] (substitution at silicon): broken Si1–Cl2; formed Si1–N3; barrier 15 ± 1 kcal/mol

CN[CH3:3].C[Si:1](C)(Cl)[CH3:2] → CN[CH2:3][Si:1](C)(C)Cl.[CH4:2] (exchange): broken Si1–C2, C3–H4; formed Si1–C3, C2–H4; barrier 92 ± 1 kcal/mol


C[C@@:2]1(C#[CH:1])C[C@@H:3]1[NH2:4] → C[C:2](=C=[CH2:1])C[CH:3]=[NH:4] (rearrangement): broken C2–C3, N4–H5; formed C1–H5; barrier 33 ± 1 kcal/mol

C[C@]1([C:2]#[CH:1])C[C@H]1[NH2:3] → C[C@]12C[C@H]1[NH:3][C:2]2=[CH2:1] (rearrangement): broken N3–H4; formed C1–H4, C2–N3; barrier 95 ± 1 kcal/mol


C1=C[CH2:4][CH:3]([O:2]C=[CH2:1])CC1 → C([CH3:1])=[O:2].C1=C[CH:4]=[CH:3]CC1 (loss of acetaldehyde): broken O2–C3, C4–H5; formed C1–H5; barrier 46 ± 1 kcal/mol

C1=CC[CH2:4][CH:3]([O:2]C=[CH2:1])C1 → C([CH3:1])=[O:2].C1=CC[CH:4]=[CH:3]C1 (loss of acetaldehyde): broken O2–C3, C4–H5; formed C1–H5; barrier 49 ± 1 kcal/mol

C=C[O:1][CH:2]1CCC=C[CH2:3]1 → C1=C[CH:3]=[CH:2]CC1.C=C[OH:1] (fragmentation): broken O1–C2, C3–H4; formed O1–H4; barrier 64 ± 1 kcal/mol